Isomers by computed energy, eV (electronic energies, gas phase; best shapes found; machine-learned potential)

C=CC(=O)C=S < C=C=C(O)C=S < C=CC12[CH-][S+]1O2
0.00, 0.64 ± 0.02, 1.01 ± 0.02

N#CCCC(=N)CO < CC1=NC2(CN2)CO1 < C=C1NC2(CN2)CO1 < C=C=N/C(CO)=N/C < C=C=NC1(CO)CN1
0.00, 0.56 ± 0.02, 1.36 ± 0.03, 1.64 ± 0.02, 1.97 ± 0.02

FC1(Cl)CCCSC1 < FCC1(Cl)CCCS1 < FC/C(Cl)=C/CCS < F/C=C(\Cl)CCCS < C=CCC(S)(Cl)CF
0.00, 0.26 ± 0.02, 1.10 ± 0.02, 1.17 ± 0.03, 1.23 ± 0.03

C/N=C1\OC(=O)CC1(N)Cl < COC(=O)CC(N)(Cl)C#N < CO/C(O)=C\C(N)(Cl)C#N
0.00, 0.36 ± 0.03, 1.54 ± 0.03

C#CCC(N)F < C#CC(N)CF < C=C1NC1CF < FCC1[C-]=C[NH2+]1
0.00, 0.44 ± 0.02, 0.66 ± 0.02, 3.11 ± 0.02

C=CO/C(C)=C1/C=CC(C)O1 < C=COC(C)=C=CCC(C)=O < C#CC(C)(OC=C)OC(=C)C
0.00, 0.60 ± 0.02, 1.46 ± 0.02

CC#CC(N)(C#N)COC(F)(F)F < C/C=C1/NC1(C#N)COC(F)(F)F < C=C=C1C(=N)C1(N)COC(F)(F)F
0.00, 0.27 ± 0.04, 1.80 ± 0.04

C=NN(C)C(=O)O < CN/N=C\C(=O)O < CN/N=C/C(=O)O < C=NNCC(=O)O < C/N=N/CC(=O)O < C/N=N/C=C(O)O
0.00, 0.01 ± 0.02, 0.15 ± 0.02, 0.27 ± 0.02, 0.30 ± 0.02, 0.87 ± 0.02

CC1(C[SiH2]F)CSCO1 < C/C(=C\SCO)C[SiH2]F < CC(C=S)(CO)C[SiH2]F
0.00, 0.49 ± 0.03, 0.52 ± 0.03

CP1CCCC(=O)C1 < C=C1CCCP(C)O1 < CP1C=C(O)CCC1 < CCCP(C)C=C=O < C/P=C/CCC(C)=O < CP(C)CCC=C=O < C=CCC(=O)CPC < C=C(O)CC/C=P/C < C=PCCCC(=C)O
0.00, 0.17 ± 0.02, 0.34 ± 0.02, 0.82 ± 0.02, 1.00 ± 0.02, 1.08 ± 0.02, 1.13 ± 0.02, 1.51 ± 0.02, 1.61 ± 0.02